Loss of hydrogen fluoride, calculated reaction energy (gas phase, no zero-point energy; products apart; closed-shell steps only; ±0.03 eV)

reaction energy in eV
CCC(F)(CC)N(C)CCl | C/C=C(\CC)N(C)CCl.F | 0.69
O=C[C@@H](O)[C@H](O)F | F.O=CC(O)C=O | 0.55
N#CN1CC1(O)F | F.N#CN1CC1=O | 0.64
CNC(/C=C(/N)F)=C(/C)NO | CN/C(C=C=N)=C(/C)NO.F | 0.83
CC[SiH2]C(C)(F)CCN=N | CC/[SiH]=C(\C)CCN=N.F | 1.34
CP(C)(=O)CC(F)(F)F | CP(C)(=O)C=C(F)F.F | 1.31